Easiest computed reactions found for C1O[C@@H]1[C@@H]1CO1, by partner (electronic energies, gas phase; relative to separate molecules; closed-shell steps only; from a machine-learned potential)

methylamine: CN[C@@H](CO)[C@@H]1CO1, barrier 46 ± 1 kcal/mol, ΔE -33 ± 1 kcal/mol
1-methoxybutadiene: C/C=C\[C@H](OC)[C@@]1([C@@H]2CO2)CO1, barrier 53 ± 1 kcal/mol, ΔE -20 ± 1 kcal/mol
N,N-dimethylvinylamine: C=C[N+](C)(C)[C@@H](C[O-])[C@@H]1CO1, barrier 54 ± 1 kcal/mol, ΔE 18 ± 1 kcal/mol
formonitrile oxide: C1=NOCO[C@@H]1[C@@H]1CO1, barrier 54 ± 1 kcal/mol, ΔE -48 ± 1 kcal/mol
phosphine: O[C@@H](CP)[C@@H]1CO1, barrier 61 ± 2 kcal/mol, ΔE -39 ± 1 kcal/mol